Calculated relative energies of isomers, kJ/mol (gas phase, electronic energies; best shapes found; machine-learned potential, ±3 kJ/mol)

CCN=C=N/N=C1/NCNN1  0
CCN=C=NNC1=NCNN1  10
CCN=C=N[N-]C1=NC[NH2+]N1  169